Hydrogen shift: 6 computed examples (gas phase, no zero-point energy; closed-shell steps only; machine-learned potential, ±0.6 kcal/mol)

reaction energy, barrier in kcal/mol
- O=NC1=CCONC1 → [O-]/N=C1/C=CO[NH2+]C1: 31.7, 56.8
- CN[C@H](C)[C@H](ON)[C@H]1CCO1 → CN[C@H](C)[C@H](ON)[C@H]1[CH-]C[OH+]1: 95.0, 98.9
- CC1NCN(C)S1 → C[C-]1NC[NH+](C)S1: 64.8, 69.7
- C=C(C)C1=NOC=CC1 → C=C(C)C1=CC=C[OH+][N-]1: 50.0, 55.3
- C1NN[C@H]2CSC[C@@H]12 → C1SCC2C[NH2+]N[C-]12: 66.8, 73.0
- C=CNC(C=C)c1ccc(Cl)cc1 → C=CN/C(C=C)=C1\C=CC(Cl)=CC1: 22.4, 87.6